Loss of hydrogen cyanide, calculated (gas phase, no zero-point energy; products apart; closed-shell steps only; ±2 kJ/mol)

(barrier, reaction energy; kJ/mol)
C=C/C=C/OC=N → C#N.C=CCC=O: 179, +29
C=NOC(C)(O)O → C#N.CC(O)(O)O: 249, -106
CC(C)(C)COC=N → C#N.CC(C)(C)CO: 281, +62
N=C/N=C(\F)S/C(F)=C1\NS1 → C#N.N=C(F)S/C(F)=C1\NS1: 281, +33
C=NC(S)/N=C1\CO1 → C#N.S/C=N/C1CO1: 188, -28
C/N=C/C(C)C=N → C#N.C/C=C\NC: 153, +57